Isomers, calculated energies in kJ/mol (gas phase, no zero-point energy; best shapes found; ±3 kJ/mol)

COC1C=C(N)/C(=C/N)C1=O  0
COC1C=C(N)C(C=N)=C1O  47
CO[C@H]1C=C([NH-])[C@@H](C=[NH2+])C1=O  233

CCC1CC(C)=CCN1C  0
CCC1(NC)CC(C)=C1C  72
C=C=C(C)CC(CC)NC  118

C/C=C(\C=O)SSS  0
SSSC1=CCOC1  18
C1CC2(CO2)SSS1  19
C[C@H]1SSS[C@]12CO2  43
C=CC1(SSS)CO1  99
C=CC(=S)COSS  115

C[C@@]1(F)C[C@@H](S)B[C@@H]1O  0
CC1(F)CC(S)[BH-]2[OH+]C21  7
B[C@H](O)[C@](C)(F)/C=C/S  103
B[C@H](O)[C@](C)(F)CC=S  109
B[C@@H]1O[C@@H](CS)[C@@]1(C)F  134